Computed activation energies (electronic energies, gas phase; from a machine-learned potential)

CC#C[C@@:1]1(C)N[C@@H:2]1CO → CC#C[C-:1](C)/[NH+]=[CH:2]\CO (ring opening): broken C1-C2; barrier 48.4 ± 0.6 kcal/mol

CC#C[C@:1]1([CH3:2])[C@@H](CO)[NH:3]1 → CC#C[C:1](C(CO)[NH2:3])=[CH2:2] (rearrangement): broken C1-N3, C2-H4; formed N3-H4; barrier 66.7 ± 0.7 kcal/mol

C[C:1]#C[C@@:2]1(C)[NH:3][C@@H:4]1CO → C[CH:1]=C=[C:2](C)[C:4](CO)=[NH:3] (rearrangement): broken C2-N3, C4-H5; formed C1-H5; barrier 88.5 ± 2.1 kcal/mol

C[C@@]1([C:2]#[C:1]C)[C@@H](CO)[NH:3]1 → C[C@@]12[C@@H](CO)[N:3]1/[C:2]2=[CH:1]/C (rearrangement): broken N3-H4; formed C1-H4, C2-N3; barrier 88.9 ± 0.6 kcal/mol